Isomers, calculated energies in kJ/mol (gas phase, electronic energies; best shapes found; machine-learned potential)

| isomer | energy |
|---|---|
| C/C(S[SiH3])=C(\CF)CBr | 0 |
| CC(=S)C(Br)(CF)C[SiH3] | 51 ± 3 |
| CC(=S)C([SiH3])(CF)CBr | 52 ± 3 |
| C=C(S)C([SiH3])(CF)CBr | 81 ± 3 |
| C[C@]1(S)[SiH2][C@@]1(CF)CBr | 103 ± 3 |

| isomer | energy |
|---|---|
| O=C(O)C1(CF)CS1 | 0 |
| O=C(O)C1(F)CSC1 | 7 ± 2 |
| O=C1OCC1(F)CS | 54 ± 2 |
| CSCC1(F)OC1=O | 121 ± 2 |

| isomer | energy |
|---|---|
| NCCC(=O)C1=CCC=CO1 | 0 |
| C#CCCC(=O)NCCC=O | 32 ± 3 |
| C#CCCC1(O)NCCC1=O | 68 ± 3 |
| C#CCCC(=O)C(=O)CCN | 89 ± 3 |
| C=C1CC1C(=O)C(=O)CCN | 105 ± 3 |
| C#CC/C=C(\O)C(=O)CCN | 115 ± 3 |
| NCCC1(O)C=C=CCC1=O | 144 ± 3 |
| C#CCC/C(O)=C(\[O-])CC=[NH2+] | 309 ± 9 |

| isomer | energy |
|---|---|
| C=C[Si](Cl)(Cl)OC | 0 |
| C=C(Cl)[SiH](Cl)OC | 163 ± 2 |
| C=C(OC)[SiH](Cl)Cl | 171 ± 2 |
| CO[Si@]1(Cl)C[C@H]1Cl | 237 ± 2 |